Substituent effects on [R]C1=CC1 with formic acid (addition), computed (gas phase, electronic energies; relative to separate molecules; lowest routes found; ±0.4 kcal/mol)

R = carboxymethyl: O=C(O)CC1=CC1.O=CO → O=C(O)CC1(C(O)O)C=C1

R,barrier / kcal/mol,reaction energy / kcal/mol
acetyl,38.9,-4.1
carboxymethyl,42.9,-2.9
formyl,43.0,-6.6
allyl,44.1,-1.6
dihydroxyboryl,47.7,1.1